Computed reactions and their energies (gas phase, no zero-point energy; products apart; closed-shell steps only; machine-learned potential, ±0.03 eV)

reaction, reaction energy (eV)
CO/C(C#N)=C(/Cl)C(=O)Br -> Br.N#CC1=C(Cl)C(=O)CO1 | -0.16
CO/C(C#N)=C(/Cl)C(=O)Br -> CO/C(Br)=C(/Cl)C(=O)C#N | 0.28
CO/C(C#N)=C(/Cl)C(=O)Br -> CC(Cl)(C(=O)Br)C(=O)C#N | -0.83
CO/C(C#N)=C(/Cl)C(=O)Br -> N#CC1(/C(Cl)=C(\O)Br)CO1 | 0.72
CO/C(C#N)=C(/Cl)C(=O)Br -> C=O.N=C=C=C(Cl)C(=O)Br | 1.85
CO/C(C#N)=C(/Cl)C(=O)Br -> C=[O+][C-](C#N)C(Cl)C(=O)Br | 1.65